Computed activation energies (gas phase, no zero-point energy; relative to separate molecules; closed-shell steps only; from a machine-learned potential)

# NCC(=S)C1CNCN1
→ NC/C(S)=C1/CNCN1: Ea = 2.61 ± 0.03 eV
→ C=NCC(N)C(=S)CN: Ea = 2.68 ± 0.03 eV
→ C=NC(CN)C(=S)CN: Ea = 2.79 ± 0.03 eV
→ NC/C([S-])=C1/C[NH2+]CN1: Ea = 2.79 ± 0.03 eV
→ C=N.S=CC1CNCN1: Ea = 3.19 ± 0.09 eV

---

# COC(=O)ON1NN1C
→ COC(=O)N(C)NN=O: Ea = 1.56 ± 0.03 eV
→ C[N-]/[NH+]=N/OC(=O)OC: Ea = 1.57 ± 0.09 eV
→ COC(=O)O/N=[N+](/C)[NH-]: Ea = 1.65 ± 0.03 eV
→ COC(=O)ON(C)N=N: Ea = 1.75 ± 0.03 eV
→ CN1N=N1.COC(=O)O: Ea = 1.78 ± 0.03 eV
→ COC(=O)NN(C)N=O: Ea = 2.03 ± 0.03 eV

---

# CC1=CC[C@@H](F)C[C@@H](F)O1
→ CC(=O)CCC(F)/C=C\F: Ea = 2.58 ± 0.03 eV
→ C/C=C/CC(F)CC(=O)F: Ea = 3.87 ± 0.03 eV

---

# CCO/C(C)=C(\N)O
→ CCO/C(C)=C(\[NH3+])[O-]: Ea = 1.73 ± 0.02 eV
→ CCOC(C)=C=N.O: Ea = 2.96 ± 0.03 eV
→ CCOC(C)C(=N)O: Ea = 3.32 ± 0.02 eV

---

# CN1C[C@@H](Br)[C@H](P(C)C#N)S1
→ CNCC(Br)C(=S)P(C)C#N: Ea = 2.65 ± 0.03 eV
→ C=NC[C@@H](Br)[C@@H](S)P(C)C#N: Ea = 2.98 ± 0.09 eV

---

# C#CC(NC(=C)O)OC
→ COC=C=CCC(=N)O: Ea = 1.32 ± 0.03 eV
→ C#CC(N)OC.C=C=O: Ea = 1.73 ± 0.03 eV
→ C#CC(NC(C)=O)OC: Ea = 1.81 ± 0.03 eV
→ C=C(O)N1C(=C)C1OC: Ea = 3.58 ± 0.03 eV

---

# O=COC1=CCSC1
→ C=O.[O-]C1=CC[S+]=C1: Ea = 3.16 ± 0.02 eV
→ C1=CCSC=1.O=CO: Ea = 3.62 ± 0.02 eV

---

# NC/C(C=O)=C1\CN1
→ NC/C(=C/O)C1=NC1: Ea = 0.75 ± 0.02 eV
→ N=C1C[NH2+]C/C1=C/[O-]: Ea = 1.37 ± 0.02 eV
→ NC/C(=C\O)C1=NC1: Ea = 2.25 ± 0.02 eV

---

# CSN(C)N1CC(C)OC1=O
→ C=NSC.CC1CN=C(O)O1: Ea = 2.12 ± 0.03 eV
→ C=CCN(C(=O)O)N(C)SC: Ea = 3.17 ± 0.03 eV

---

# C=C(F)NCO.O=C(Br)C#CF
→ Br.C=C(F)N(CO)C(=O)C#CF: Ea = 0.66 ± 0.04 eV
→ C=C(F)N(CO)C(O)(Br)C#CF: Ea = 1.70 ± 0.04 eV

---

# C=NC(O)(F)CO
→ C=NC(=O)CO.F: Ea = 1.67 ± 0.02 eV
→ C=N.O=C(F)CO: Ea = 1.77 ± 0.02 eV
→ C/N=C(/O)F.C=O: Ea = 2.43 ± 0.02 eV
→ C/N=C(\O)F.C=O: Ea = 2.44 ± 0.02 eV
→ OC1(F)COCN1: Ea = 2.49 ± 0.02 eV
→ C=NC(=O)F.CO: Ea = 3.85 ± 0.02 eV

---

# N=C(CN)CC=O
→ N=C1CNC(O)C1: Ea = 1.50 ± 0.02 eV
→ C=CO.N#CCN: Ea = 1.69 ± 0.02 eV
→ [NH-]C1=CC(O)[NH2+]C1: Ea = 2.57 ± 0.02 eV
→ N=C(/C=C/O)CN: Ea = 2.80 ± 0.02 eV
→ N/C=C(/N)CC=O: Ea = 2.92 ± 0.02 eV
→ C=CO.N=C=CN: Ea = 2.92 ± 0.02 eV
→ C=N.N=CCC=O: Ea = 4.74 ± 0.02 eV